Easiest reactions found, calculated (gas phase, no zero-point energy; relative to separate molecules; closed-shell steps only; from a machine-learned potential, ±0.8 kcal/mol)

Start: C/C=C/CC#N.C=CC1NN1
  C=C[C@H](CC#N)[C@@H](C)C1NN1   Ea = 34 kcal/mol, ΔE = -25 kcal/mol
  C=CC(CC#N)CCC1NN1   Ea = 38 kcal/mol, ΔE = -23 kcal/mol
  C=C[C@H](CC#N)[C@H](C)C1NN1   Ea = 40 kcal/mol, ΔE = -24 kcal/mol
  CC(CC=C1NN1)CCC#N   Ea = 45 kcal/mol, ΔE = -18 kcal/mol

* * *

Start: CP(N)C1NNSC(=O)O1
  CP1N[C@]2(O)O[C@H]1NNS2   Ea = 50 kcal/mol, ΔE = 7 kcal/mol
  CP1NC(=O)SNNC1O   Ea = 53 kcal/mol, ΔE = -4 kcal/mol